Ring opening, calculated (gas phase, electronic energies; from a machine-learned potential, ±0.6 kcal/mol)

barrier, reaction energy in kcal/mol
- COC[C@@]12SC[C@@H]1C2=O → COCC1=[S+]CC=C1[O-]: 3.0, -17.9
- NC1([SiH3])C(O)=C1S → N/C([SiH3])=C(/S)[C]O: 21.9, -7.2
- Cl/C=C/C12C=C(CC1)N=NC2 → C=N/N=C1C=C(/C=C/Cl)CC\1: 23.5, -63.4
- C[C@@H]1N=C[C@H]1N → C/C=N/C=C/N: 25.6, -8.7
- OC1C=C(Br)C1 → C=C(Br)/C=C/O: 25.9, -11.4
- CC1=C(CN)/C(=C/Cl)O1 → CC(=O)C(=C=CCl)CN: 30.9, -14.7
- CCOC1=C(N)CC1C → C=C(N)/C(=C/C)OCC: 33.4, -7.5
- CCCC1(CF)NN=C1C → CCC/C(CF)=C(\C)N=N: 34.9, -2.9
- CCC1(C)CN1OC → [CH2-]/[N+](OC)=C(\C)CC: 45.5, 26.1